Calculated start, saddle point and product (gas phase, electronic energies; ±2 kJ/mol)

BC(=C)C#CC=C → C=C1BC1=C=CC

Reactant (Å):
B -1.21 -1.24 -1.85
C -0.06 -0.25 -1.53
C 0.72 0.18 -2.55
C 0.18 0.19 -0.20
C 0.35 0.52 0.96
C 0.58 0.94 2.30
C 0.06 0.30 3.36
H -1.92 -1.66 -1.00
H -1.37 -1.56 -2.99
H 1.55 0.86 -2.39
H 0.52 -0.16 -3.56
H 1.20 1.81 2.44
H 0.27 0.66 4.36
H -0.56 -0.57 3.25

Transition state (Å), 270 kJ/mol above it:
B -0.60 -0.20 -0.42
C 0.21 0.40 -1.59
C 0.59 0.45 -2.87
C 0.46 1.10 -0.39
C 0.20 1.04 0.84
C 0.28 0.43 2.07
C -0.27 -0.89 2.00
H -1.77 -0.24 -0.24
H -0.08 -1.15 0.64
H 1.31 1.18 -3.22
H 0.20 -0.26 -3.58
H 0.96 0.77 2.84
H 0.15 -1.63 2.67
H -1.34 -1.00 1.87

Product (Å), at 78 kJ/mol:
B -1.83 0.18 -1.64
C -0.38 0.24 -2.02
C 0.69 0.26 -2.82
C -0.74 0.29 -0.60
C -0.24 0.38 0.61
C 0.25 0.45 1.82
C 0.64 -0.74 2.64
H -2.97 0.11 -1.90
H 0.44 -1.66 2.11
H 1.70 0.34 -2.43
H 0.58 0.19 -3.90
H 0.38 1.44 2.25
H 1.70 -0.70 2.90
H 0.08 -0.76 3.58

Bond lengths, start to saddle to product (Å; atoms in order): B1-H9 1.19, 1.51, 4.75; B1-C4 2.59, 1.68, 1.50; C7-H9 6.77, 1.40, 1.09